Loss of methylamine, calculated barrier and reaction energy (electronic energies, gas phase; products apart; closed-shell steps only; machine-learned potential, ±0.6 kcal/mol)

(barrier, reaction energy; kcal/mol)
CNSC/C(O)=C\F → CN.O/C(C=S)=C/F: 53.8, +9.0
CCP(C)NC → C/C=P\C.CN: 62.3, +31.8
CNC(C)/C=C\C[SiH3] → C=C/C=C\C[SiH3].CN: 69.4, +16.8
CNC(N)NC/C(O)=C/CO → CN.N=CNC/C(O)=C/CO: 58.5, +8.0
CCCC1(NC)CC1 → CCC=C1CC1.CN: 74.0, +29.1
NCC(=O)/N=C\CO → CN.O=C=N/C=C/O: 73.6, +12.4
C#CC(S)(CC)CN → C#CC(=S)CC.CN: 68.4, +20.8